Computed reactions and their energies (gas phase, electronic energies; products apart, ions in contact; closed-shell steps only; from a machine-learned potential, ±0.03 eV)

Reactions of CCOCC(F)CC

| product | reaction energy (eV) | kind |
|---|---|---|
| C=C.CCC(F)CO | 0.73 | loss of ethylene |
| C=C(F)CC.CCO | 0.61 | loss of ethanol |
| CC[C@@H]1CO[C@H]1C.F | 0.55 | loss of hydrogen fluoride |
| CC.CCC(F)C=O | 0.25 | loss of ethane |
| C/C=C\F.CCOC | 1.16 |  |

Reactions of CC[C@@]1(ON)S[C@@H]1N

| product | reaction energy (eV) | kind |
|---|---|---|
| CCC(S)(C=N)ON | 0.10 |  |
| CCC(=S)C=N.NO | 0.69 |  |
| CCC(N)C(=S)ON | -0.36 |  |

Reactions of COCC(N)(F)C#CF

| product | reaction energy (eV) | kind |
|---|---|---|
| CO/C=C(\N)C#CF.F | 0.49 | loss of hydrogen fluoride |
| COCC(=N)C#CF.F | 0.52 | loss of hydrogen fluoride |
| COC/C(N)=C(\F)[C]F | 0.43 | [1,2] shift of a group |
| COCC1(F)[C-]=C(F)[NH2+]1 | 1.91 | ring closure (ring of 4) |
| COC(N)(C#CF)CF | 0.16 |  |
| C#CF.COCC(=N)F | 0.75 |  |

Reactions of CCC(S)(Br)/C=C/N

| product | reaction energy (eV) | kind |
|---|---|---|
| Br.CCC(=S)/C=C/N | 0.30 | loss of hydrogen bromide |
| CC/C(S)=C\C=[NH2+].[Br-] | 0.08 | dissociation |
| CCC(=S)CC(N)Br | -0.32 |  |
| CC[C@@]1(Br)C[C@H](N)S1 | -0.21 |  |
| CC/C(Br)=C\C=N.S | 0.69 | loss of hydrogen sulfide |

Reactions of CNNC(=O)COC

| product | reaction energy (eV) | kind |
|---|---|---|
| CN/N=C(/O)COC | 0.56 | [1,3] hydrogen shift |
| C=N.COCC(=N)O | 0.35 |  |
| CNN/C(O)=C\OC | 1.13 | [1,3] hydrogen shift |
| C=C(O)NNC.C=O | 1.39 | loss of formaldehyde |
| CNN(C)C(=O)CO | -0.26 |  |
| CN[NH2+]/C([O-])=C\OC | 1.85 | [1,3] hydrogen shift |
| C=N.COCC(N)=O | -0.18 |  |
| CNN=C=O.COC | 1.24 |  |

Reactions of F[C@@]12N=C[C@@H](CO1)CS2

| product | reaction energy (eV) | kind |
|---|---|---|
| C=S.FC1=NC=CCO1 | 1.47 | retro-[4+2] cycloaddition |
| C=O.FC1=NC=CCS1 | 1.05 | retro-[4+2] cycloaddition |
| FC1=NCC(C=S)CO1 | 0.25 |  |
| O=CC1CN=C(F)SC1 | -0.17 |  |
| [C-]#[N+]C1(F)OCCCS1 | 0.86 |  |

Reactions of C/C=C(\C)C(O)(CC)CN

| product | reaction energy (eV) | kind |
|---|---|---|
| C/C=C\C.CCC(=O)CN | 0.50 |  |
| C/C=C(\C)C(=O)CC.CN | 0.40 | loss of methylamine |
| C=C=CC.CC[C-]([OH2+])CN | 4.93 |  |
| C.CCC(O)(CN)C1=CC1 | 2.29 | loss of methane |

Reactions of CC(Br)/N=N\C(=O)NCO

| product | reaction energy (eV) | kind |
|---|---|---|
| C/C(Br)=N/N=C(\O)NCO | -0.70 | [1,5] hydrogen shift |
| C/C=[N+](Br)/N=C(/[O-])NCO | 1.08 | [1,2] shift of a group |
| CC(Br)/N=N\C(O)=N/CO | 0.82 | [1,3] hydrogen shift |
| C=NC(=O)/N=N\C(C)Br.O | 1.19 | loss of water |
| C=O.CC(Br)/N=N\C(N)=O | 0.84 | loss of formaldehyde |
| C[C@@H](Br)/N=N\[C@@]1(O)NCO1 | 0.93 |  |